Calculated reaction energies (electronic energies, gas phase; products apart; machine-learned potential, ±3 kJ/mol)

reactant: C=C(N(C)CN)C(C)(O)SC
product: CSC(C)(C(C)=O)N(C)CN
reaction energy: -27 kJ/mol

reactant: C=C(N(C)CN)C(C)(O)SC
product: C=C(C(C)=O)N(C)CN.CS
reaction energy: 43 kJ/mol

reactant: C=C(N(C)CN)C(C)(O)SC
product: C/N=C(/C)C(C)(O)SC.C=N
reaction energy: 73 kJ/mol

reactant: C=C(N(C)CN)C(C)(O)SC
product: CC/C(=N/CN)C(C)(O)SC
reaction energy: -33 kJ/mol

reactant: C=C(N(C)CN)C(C)(O)SC
product: CS[C@@](C)(O)[C@@H]1CNCN1C
reaction energy: -42 kJ/mol